Calculated relative energies of isomers, kJ/mol (gas phase, no zero-point energy; best shapes found; ±2 kJ/mol)

NN1C=CCCC1Cl < N/N=C/CC/C=C/Cl < N=[N+]1[CH-]CCCC1Cl < [NH3+]N1[C-]=CCCC1Cl
0, 68, 92, 302

C[C@@H]1S[C@@H]2CC[C@@]1(C(=O)O)N2 < CC1=C(C(=O)O)CCC(N)S1 < C/C(S)=C(/CCC=N)C(=O)O
0, 7, 87

C[C@@H]1C[C@H]([C@@H](C)S)[SiH2]P1 < CCP[SiH2][C@@]1(C)S[C@@H]1C < CCP1C[C@@H]([C@H](C)S)[SiH2]1 < C=C([SiH2]PCC)C(C)S
0, 40, 44, 66

C[C@@]12CC[C@@](C=O)(CCO1)O2 < C=C(CC)OCCC(=O)C=O < C/C=C(\C)OCCC(=O)C=O < CCC1(C)OCCC(=C=O)O1 < CCC(C)(O)OCC=C=C=O < C/C=C(\C)OC(=C=O)CCO ≈ C=C(CC)OC(=C=O)CCO
0, 101, 108, 117, 176, 184, 184